Loss of hydrogen, calculated barrier and reaction energy (electronic energies, gas phase; products apart; closed-shell steps only; machine-learned potential)

barrier, reaction energy in kJ/mol
CBC(C)C(=O)S | CB1SC(=O)C1C.[H][H] | 102 ± 2 | -2 ± 2
C=CC[NH2+][BH2-]C | C=CCNBC.[H][H] | 167 ± 2 | -9 ± 2
C=C=C1NCCN1 | C#CC1=NCCN1.[H][H] | 265 ± 2 | 94 ± 2
CC1C(O)=C1F | CC1=C(F)C1=O.[H][H] | 279 ± 2 | 30 ± 2
C/C(N)=C1/NCS1 | CC(=N)C1=NCS1.[H][H] | 279 ± 2 | 82 ± 2
CC1(C)NC=CCO1 | CC1(C)N=CC=CO1.[H][H] | 286 ± 2 | 105 ± 2
NC#C/C(N)=C/O | N=C(C#CN)C=O.[H][H] | 309 ± 2 | 115 ± 2
CC(C)/N=C/[SiH2]Br | CC(C)=N/C=[SiH]/Br.[H][H] | 315 ± 2 | 210 ± 2
CCSN[SiH](C)C | C[Si]1(C)CCSN1.[H][H] | 325 ± 2 | 55 ± 2
CN(C)N(C)[SiH](C)O | CN1C[Si](C)(O)N1C.[H][H] | 347 ± 3 | 109 ± 2
CC(O)(O)/C=C/O | CC(O)(O)C=C=O.[H][H] | 395 ± 1 | 112 ± 1
CCC(C)SP | CC1CCPS1.[H][H] | 409 ± 2 | 51 ± 2